[R]C1CC1: computed barriers against R (electronic energies, gas phase; closed-shell steps only; lowest routes found; from a machine-learned potential)

R = 2-oxopropyl: CC(=O)CC1CC1 → C/C=C/CC(C)=O

barrier, kcal/mol
C1CC(C2CC2)C1 → C/C=C/C1CCC1: 70.3 ± 2.0
CC(C)C1CC1 → C/C=C/C(C)C: 71.7 ± 2.0
NCC1CC1 → C/C=C/CN: 70.9 ± 2.0
COCC1CC1 → C/C=C/COC: 70.7 ± 2.0
CC(=O)C1CC1 → C/C=C/C(C)=O: 63.2 ± 2.0
N#Cc1ccc(C2CC2)cc1 → C/C=C/c1ccc(C#N)cc1: 62.4 ± 2.1
C=C(C)C1CC1 → C=C(C)/C=C/C: 61.5 ± 2.0
CC(=O)CC1CC1 → C/C=C/CC(C)=O: 70.0 ± 2.0
c1ccc(C2CC2)cc1 → C/C=C/c1ccccc1: 63.3 ± 2.0
CC(=O)OC1CC1 → C/C=C/OC(C)=O: 69.7 ± 2.0
CC(=O)NC1CC1 → C/C=C/NC(C)=O: 66.7 ± 2.1
c1cc(C2CC2)ccn1 → C/C=C/c1ccncc1: 63.1 ± 2.1
ClC1CC1 → C/C=C/Cl: 68.7 ± 2.0
C=CCC1CC1 → C=CC/C=C/C: 70.6 ± 2.0